Reactions found by calculation (electronic energies, gas phase)

COC(=O)/C([CH:2]1C[CH2:1]1)=[CH:3]\OC(F)(F)F>>COC(=O)C1=[CH:2]C[CH2:1][CH:3]1OC(F)(F)F
broken C1-C2; formed C1-C3
barrier 53.9 ± 2.2 kcal/mol; energy change -29.7 ± 1.0 kcal/mol